Isomers by computed energy, eV (gas phase, no zero-point energy; best shapes found; machine-learned potential, ±0.02 eV)

C[SiH](N)OS(C)=O < CS(=O)(=O)C[SiH2]N < CS(=O)([O-])=C[SiH2][NH3+] < CS(=O)(O)=C[SiH2]N < C=S(=O)(O)C[SiH2]N < CS1(=O)(O)C[SiH2]N1
0.00, 1.38, 2.67, 2.82, 3.52, 3.95